Partners for CS(=O)CN=C=N: lowest calculated barriers found (electronic energies, gas phase; relative to separate molecules; ±0.03 eV)

- formic acid → CS(=O)C/N=C(/N)OC=O (barrier 0.51 eV, reaction energy -0.75 eV)
- methyl vinyl ether → COC(C)C(=N)/N=C\S(C)=O (barrier 1.88 eV, reaction energy -0.81 eV)
- 1,3-butadiene → C=CC(C)N(C#N)CS(C)=O (barrier 1.35 eV, reaction energy -0.90 eV)
- cyclopentadiene → CS(=O)CN(C#N)C1CC=CC1 (barrier 1.66 eV, reaction energy -0.75 eV)
- hydrogen fluoride → CS(=O)CNC(=N)F (barrier 1.42 eV, reaction energy -0.79 eV)
- formonitrile oxide → CS(=O)C/N=c1/[nH]cno1 (barrier 0.87 eV, reaction energy -2.22 eV)